[1,4] hydrogen shift, calculated (gas phase, no zero-point energy; closed-shell steps only; from a machine-learned potential)

reaction energy in kcal/mol
CC(=N)C(C)N=O → C=C([NH-])C(C)[NH+]=O: 32.5 ± 2.1
CC#CN(S)C1=NC1 → CC=C=[N+]([S-])C1=NC1: 12.9 ± 0.6
C/N=C(\C#CF)OC → C=N/C(=C/[C]F)OC: 44.7 ± 2.1
C=CN1CC=COC1 → C[CH-][N+]1=CC=COC1: 20.3 ± 0.6
CCC1=NC(Br)CC(=O)C1=S → C/C=C1/[N-]C(Br)CC(=O)C1=[SH+]: 35.2 ± 2.3
COC1C=CN(S)C1 → COC1CC=[N+]([S-])C1: -4.2 ± 0.6
C=C=C=NCN(C)C → C=C[C]/N=C\N(C)C: 3.8 ± 0.6
CN=C=C=CC1(O)CCC1 → C=N[C]/C=C/C1(O)CCC1: 7.7 ± 0.7
CC1=[B-](C#[O+])CC1 → C=C1CCB1C=O: 10.4 ± 0.5
CC1=C(C)N(N)PC1Cl → CC1=[N+]([NH-])P[C@@H](Cl)[C@H]1C: 17.0 ± 0.6
C/C=C1/NCC(=O)N1 → CCc1[nH]cc([O-])[nH+]1: 7.7 ± 0.6
CC(C)=C1NCC(C)O1 → CC1[CH-][NH+]=C(C(C)C)O1: 37.3 ± 0.6